Calculated reaction energies (electronic energies, gas phase; products apart; closed-shell steps only; ±0.6 kcal/mol)

Reactant: CSC(=O)CC1CC1
Product: COC(=S)CC1CC1
Reaction energy: 13.6 kcal/mol

Reactant: CSC(=O)CC1CC1
Product: CS/C(O)=C\C1CC1
Reaction energy: 21.4 kcal/mol

Reactant: CSC(=O)CC1CC1
Product: CS.O=C=CC1CC1
Reaction energy: 36.2 kcal/mol

Reactant: CSC(=O)CC1CC1
Product: CS/C(O)=C/C1CC1
Reaction energy: 18.4 kcal/mol

Reactant: CSC(=O)CC1CC1
Product: C1=CC1.C=C(O)SC
Reaction energy: 72.3 kcal/mol

---

Reactant: CCC(O)(NS)ON
Product: CCC(=O)NS.[NH3+][O-]
Reaction energy: 28.0 kcal/mol

Reactant: CCC(O)(NS)ON
Product: CCC(=O)NS.NO
Reaction energy: 3.5 kcal/mol

Reactant: CCC(O)(NS)ON
Product: CCC(=O)ON.NS
Reaction energy: 1.4 kcal/mol

Reactant: CCC(O)(NS)ON
Product: CC/C(=[NH+]\S)O[NH-].O
Reaction energy: 41.4 kcal/mol

---

Reactant: CC(=O)SCN
Product: C=N.CC(O)=S
Reaction energy: 27.8 kcal/mol

Reactant: CC(=O)SCN
Product: C=S.CC(N)=O
Reaction energy: 18.1 kcal/mol

Reactant: CC(=O)SCN
Product: CC(=S)OCN
Reaction energy: 8.2 kcal/mol

Reactant: CC(=O)SCN
Product: CC1(O)NCS1
Reaction energy: 18.1 kcal/mol

Reactant: CC(=O)SCN
Product: C=C=O.NCS
Reaction energy: 36.3 kcal/mol

Reactant: CC(=O)SCN
Product: C=C(O)SCN
Reaction energy: 21.9 kcal/mol